Computed barriers and reaction energies (electronic energies, gas phase; relative to separate molecules; closed-shell steps only; from a machine-learned potential)

reactant: CO[CH:4]=[CH2:3].C[Si](C)(Cl)[CH2:1]C=[O:2]
product: CO[CH:4]([O:2]/C=[CH:1]\[Si](C)(C)Cl)[CH3:3]
bonds: broken C1–H5; formed O2–C4, H5–C3
barrier: 1.43 ± 0.03 eV
reaction energy: -0.55 ± 0.03 eV

reactant: CO[CH:3]=[CH2:2].C[Si](C)(Cl)C[CH:1]=O
product: CO[CH:3]([C:1](=O)C[Si](C)(C)Cl)[CH3:2]
bonds: broken C1–H4; formed C1–C3, H4–C2
barrier: 2.73 ± 0.04 eV
reaction energy: -1.20 ± 0.03 eV

reactant: C=CO[CH3:3].C[Si](C)(Cl)C[CH:1]=[O:2]
product: C=CO[CH2:3][CH:1](C[Si](C)(C)Cl)[OH:2]
bonds: broken C3–H4; formed C1–C3, O2–H4
barrier: 3.89 ± 0.09 eV
reaction energy: -0.68 ± 0.03 eV

reactant: COC([CH2:1][Si](C)(C)Cl)=[O:2].CO[CH:4]=[CH2:3]
product: CO/C(=[CH:1]/[Si](C)(C)Cl)[O:2][CH:4](OC)[CH3:3]
bonds: broken C1–H5; formed O2–C4, H5–C3
barrier: 1.94 ± 0.04 eV
reaction energy: 0.14 ± 0.04 eV

reactant: CC([CH2:1][Si](C)(C)Cl)=[CH2:2].CO[CH:4]=[CH2:3]
product: CO[CH:4]([CH2:2]/C(C)=[CH:1]/[Si](C)(C)Cl)[CH3:3]
bonds: broken C1–H5; formed C2–C4, H5–C3
barrier: 1.69 ± 0.04 eV
reaction energy: -0.92 ± 0.04 eV

reactant: CO[CH:4]=[CH2:3].C[Si](C)(Cl)CC([CH3:1])=[CH2:2]
product: CO[CH2:4][CH2:3][CH2:2]C(C[Si](C)(C)Cl)=[CH2:1]
bonds: broken C1–H5; formed C2–C3, H5–C4
barrier: 1.71 ± 0.09 eV
reaction energy: -0.80 ± 0.04 eV

reactant: CO[CH:4]=[CH2:3].C[Si](C)(Cl)CC([CH3:1])=[CH2:2]
product: CO[CH:4]([CH2:2]C(C[Si](C)(C)Cl)=[CH2:1])[CH3:3]
bonds: broken C1–H5; formed C2–C4, H5–C3
barrier: 1.74 ± 0.04 eV
reaction energy: -0.92 ± 0.04 eV

reactant: CC([CH2:1][Si](C)(C)Cl)=[CH2:2].CO[CH:4]=[CH2:3]
product: CO[CH2:4][CH2:3][CH2:2]/C(C)=[CH:1]/[Si](C)(C)Cl
bonds: broken C1–H5; formed C2–C3, H5–C4
barrier: 1.77 ± 0.04 eV
reaction energy: -0.81 ± 0.04 eV

reactant: CO[CH:3]=[CH2:2].C[Si](C)(Cl)[CH2:1]O
product: CO[C@H:3]([C@H:1](O)[Si](C)(C)Cl)[CH3:2]
bonds: broken C1–H4; formed C1–C3, H4–C2
barrier: 3.74 ± 0.03 eV
reaction energy: -1.13 ± 0.03 eV